Calculated reactions (electronic energies, gas phase; relative to separate molecules)

Reactant: CC1=CN=NC1.NCC1=C(N=S)OO1
Product: C[C@@]12CN=N[C@@H]1[C@@]1(CN)OOC1=NS2
Barrier: 2.7 ± 2.2 kcal/mol

Reactant: CC1=C(CO)CC1
Product: C=C(C)C(=C)CO
Barrier: 36.5 ± 0.3 kcal/mol

Reactant: CC1=C(CO)CC1
Product: C=C1CCC1=C.O
Barrier: 69.1 ± 0.3 kcal/mol

Reactant: CC1=C(CO)CC1
Product: C[C@@H]1CC[C@H]1C=O
Barrier: 74.0 ± 0.3 kcal/mol

Reactant: CC1=C(CO)CC1
Product: C=C1CC=C1C.O
Barrier: 81.7 ± 0.3 kcal/mol

Reactant: C#[N+][O-].N#C/C=C\CF
Product: N#C[C@@H]1C=NO[C@@H]1CF
Barrier: 12.4 ± 0.7 kcal/mol

Reactant: C#[N+][O-].N#C/C=C\CF
Product: FC/C=C\c1ncno1
Barrier: 14.9 ± 0.6 kcal/mol

Reactant: C#[N+][O-].N#C/C=C\CF
Product: C=[N+]([O-])C(C#N)/C=C/F
Barrier: 40.1 ± 0.6 kcal/mol

Reactant: C#[N+][O-].N#C/C=C\CF
Product: C=CC(C#N)O/N=C\F
Barrier: 43.9 ± 0.7 kcal/mol

Reactant: C#[N+][O-].N#C/C=C\CF
Product: [O-]/N=C/[N+]#C/C=C\CF
Barrier: 45.5 ± 2.1 kcal/mol